[1,3] hydrogen shift: 15 computed examples (gas phase, no zero-point energy; closed-shell steps only; machine-learned potential, ±0.03 eV)

reaction energy in eV
C=C=CC(O)=S>>C=C=CC(=O)S  -0.08
C[C@@H]1ON[C@](S)(C=O)S1>>C[C@@H]1O[NH2+][C@]([S-])(C=O)S1  0.68
C=C=CC(C)O/N=C/S>>C=C=CC(C)ONC=S  -0.07
C=C(CO)C(=O)P(O)S>>C=C(CO)C(=O)P([OH2+])[S-]  1.01
CCC(=C=CCC(O)O)NO>>CCC(/C=C\CC(O)O)=N\O  -1.08
O=C(Br)C(=S)[SiH]1COC1>>O=C(Br)C(S)=[Si]1COC1  0.21
CCNCC([SiH3])C(=S)S>>CCNCC([SiH3])=C(S)S  0.35
C=C(C)C(O)(F)C(=C)N>>C=C(C)C(O)(F)C(C)=N  -0.18
CCCC(=O)SC(C)=O>>C=C(O)SC(=O)CCC  0.45
CN1CC(=S)CN1>>CN1C=C(S)CN1  0.07
C/C=N/C(C)C(=N)CC>>C=CNC(C)C(=N)CC  0.27
CC1=C(C=O)C(=O)C(C)CC1>>CC1=C(O)C(C=O)=C(C)CC1  0.32
CC1C=NC(=O)CO1>>CC1C=NC(O)=CO1  0.40
CC(C)C(=O)S[SiH](Cl)Br>>CC(C)=C(O)S[SiH](Cl)Br  0.67
CO[C@@]1(C)NC(=O)[C@H]1C>>COC1(C)NC(O)=C1C  1.32